Lowest calculated barriers found (gas phase, electronic energies; products apart; closed-shell steps only)

product, reaction energy, barrier (kcal/mol)

**[BH3-]C(C=[OH+])S(C)=O**
[BH3-]C(C=O)[S+](C)O	-0.8 ± 0.5	2.6 ± 0.5  ([1,5] hydrogen shift)
O.[BH3-]C(C=O)[S+]=C	16.8 ± 0.5	53.3 ± 0.5  (loss of water)
BC(C=O)[SH]=O.C	2.4 ± 0.5	58.1 ± 0.5  (loss of methane)


**C=C1CC(=O)C=C=N1**
C=C=C.N#CC=C=O	5.9 ± 0.6	33.4 ± 0.6  (retro-[4+2] cycloaddition)
C=C1C=C([O-])C=C=[NH+]1	15.6 ± 2.1	58.4 ± 0.6  (hydrogen shift)
C=C1C=C([O-])CC#[N+]1	15.2 ± 2.1	58.8 ± 2.1  (hydrogen shift)


**CCON(CCN)SCC**
CCO/S(CC)=N\CCN	-9.2 ± 0.7	45.5 ± 2.1  ([1,2] shift of a group)
C=C.CCSN(O)CCN	21.8 ± 0.7	69.1 ± 0.7  (loss of ethylene)
C=N.CCON(C)SCC	24.3 ± 0.7	81.5 ± 2.1


**CCN(S)/C=C/C(C)F**
C=C/C=C/N(S)CC.F	13.4 ± 0.6	52.0 ± 0.6  (loss of hydrogen fluoride)
C=C.CC(F)C/C=N/S	17.8 ± 0.6	57.8 ± 0.6  (loss of ethylene)
C=C.CC(F)C/C=N\S	18.2 ± 0.6	60.3 ± 0.6  (loss of ethylene)
CC=C=CN(S)CC.F	29.0 ± 0.7	72.6 ± 0.7  (loss of hydrogen fluoride)
C=C.CC(F)/C=C/NS	22.8 ± 0.6	81.2 ± 0.6  (loss of ethylene)


**FC(=S)C1=C[C@@H]2C[C@H]12**
FC1=C2C=CCC2S1	-19.2 ± 0.6	22.2 ± 0.8  ([1,5] shift of a group)
FC(=S)C1=CCC=C1	-45.5 ± 0.6	25.4 ± 2.1  (ring opening)


**CC1(O/C=C/S)CCOC1=N**
CC1=C(NC(S)C=O)OCC1	0.1 ± 0.8	36.4 ± 0.8  ([3,3] sigmatropic shift)
CC1=CCOC1=N.O=CCS	1.5 ± 0.8	42.2 ± 0.8
C[C@@]1(O[C@H]2CS2)CCOC1=N	-1.8 ± 0.8	47.5 ± 0.8
CC1=C(N)OCC1.O=C=CS	17.6 ± 0.8	56.6 ± 0.8
CC1(OCC=S)CCOC1=N	3.5 ± 0.8	59.7 ± 0.8  ([1,3] hydrogen shift)
CC(C#N)(CCO)O/C=C/S	8.7 ± 0.8	71.3 ± 0.8


**CN[C@@]1(C)CC[C@@H](C(C)=O)O1**
C/N=C(\C)CCC(O)C(C)=O	5.3 ± 0.8	43.3 ± 0.8


**COC(C)(S)CCO**
CC(=S)CCO.CO	14.0 ± 0.6	40.1 ± 0.6  (loss of methanol)
C=C(CCO)OC.S	19.7 ± 0.6	55.1 ± 0.6  (loss of hydrogen sulfide)
C.COC(=S)CCO	3.5 ± 0.6	79.5 ± 0.6  (loss of methane)
CCO.COC(C)=S	7.5 ± 0.6	81.2 ± 0.6  (loss of ethanol)
C=O.COC(C)(C)S	19.3 ± 0.6	95.1 ± 0.6  (loss of formaldehyde)


**[BH2-]1CC2=CC[S+]=C2O1**
B1CC2=C(O1)SCC2	-18.2 ± 0.6	68.4 ± 0.6  (hydrogen shift)


**C=C=C(CC)SC(N)C(=C)O**
C=C(C/C(O)=C\N)C(=S)CC	-14.5 ± 0.8	24.9 ± 0.8  ([3,3] sigmatropic shift)
C=C(O)C(N)=S.C=C=CCC	2.1 ± 0.8	63.2 ± 0.8
C=C=C(CC)SCN.C=C=O	19.1 ± 0.8	91.1 ± 0.8  (loss of ketene)


**C[C@@H](CO)[C@H](O)CO**
C/C(=C\CO)CO.O	16.3 ± 0.3	73.0 ± 0.3  (loss of water)
CC(/C=C\O)CO.O	9.6 ± 0.3	73.6 ± 0.3  (loss of water)
C=C(C)C(O)CO.O	11.9 ± 0.3	75.2 ± 0.3  (loss of water)
C[C@H]1COC[C@H]1O.O	6.3 ± 0.3	76.7 ± 0.3  (loss of water)
C=C(O)C(C)CO.O	8.5 ± 0.3	79.8 ± 0.3  (loss of water)
CC(CO)C(C)(O)O	-10.7 ± 0.3	83.5 ± 0.3
CCCO.O=CCO	17.2 ± 0.3	91.3 ± 0.3


**CC#CCC(S)CC**
C=C=CC.CCC=S	26.0 ± 0.6	46.9 ± 0.6
C/C=C1\CC(CC)S1	-15.0 ± 0.6	69.4 ± 0.6
CC#CC/C=C/C.S	21.6 ± 0.6	72.5 ± 0.6  (loss of hydrogen sulfide)
CC.CC#CCC=S	24.4 ± 0.6	91.8 ± 0.6  (loss of ethane)